Calculated reaction path (gas phase, electronic energies; ±1 kcal/mol)

OC(O)(CC(F)(F)F)c1ccccc1 → O.O=C(CC(F)(F)F)c1ccccc1 (loss of water)

23
reactant, positions in Å
C 0.84 -0.94 -0.37
O 0.58 -2.10 0.37
O 1.23 -1.25 -1.69
C 2.06 -0.17 0.16
C -0.43 -0.11 -0.37
C -0.57 0.93 -1.29
C -1.72 1.70 -1.31
C -2.75 1.44 -0.41
C -2.62 0.40 0.50
C -1.47 -0.37 0.53
C 2.11 0.07 1.65
F 2.31 -1.07 2.34
F 3.14 0.88 1.94
F 1.01 0.64 2.13
H 1.40 -2.62 0.40
H 0.46 -1.63 -2.13
H 2.11 0.80 -0.33
H 2.96 -0.72 -0.11
H 0.23 1.12 -1.99
H -1.81 2.50 -2.03
H -3.65 2.04 -0.43
H -3.42 0.20 1.20
H -1.36 -1.17 1.25

23
transition state, 45 kcal/mol above the reactant
C 0.85 -0.92 -0.03
O 0.81 -2.09 0.55
O 1.16 -1.64 -1.57
C 2.12 -0.11 0.16
C -0.43 -0.15 -0.18
C -0.54 0.94 -1.05
C -1.74 1.62 -1.16
C -2.84 1.22 -0.40
C -2.73 0.14 0.47
C -1.53 -0.55 0.57
C 2.27 0.42 1.57
F 2.40 -0.54 2.48
F 3.36 1.20 1.65
F 1.22 1.18 1.93
H 1.02 -2.42 -0.68
H 0.35 -1.60 -2.08
H 2.16 0.75 -0.51
H 2.98 -0.75 -0.03
H 0.31 1.25 -1.65
H -1.83 2.45 -1.84
H -3.77 1.75 -0.48
H -3.57 -0.17 1.06
H -1.42 -1.40 1.23

23
product, 0 kcal/mol relative to the reactant
C 0.42 -0.68 -0.12
O 0.42 -1.87 0.12
O 2.76 -3.02 -1.03
C 1.72 -0.02 -0.59
C -0.82 0.13 0.02
C -0.88 1.49 -0.29
C -2.08 2.18 -0.15
C -3.21 1.52 0.30
C -3.16 0.17 0.62
C -1.97 -0.53 0.48
C 2.51 0.52 0.57
F 2.77 -0.40 1.49
F 3.68 1.01 0.15
F 1.87 1.53 1.19
H 1.95 -2.91 -0.51
H 2.98 -3.95 -0.97
H 1.55 0.79 -1.28
H 2.33 -0.79 -1.07
H -0.01 2.02 -0.63
H -2.12 3.23 -0.40
H -4.14 2.07 0.41
H -4.04 -0.34 0.98
H -1.90 -1.58 0.72

Bond lengths, start to saddle to product (Å; atoms in order): C1–O3 1.41, 1.72, 3.43; O2–H15 0.96, 1.29, 1.96; O3–H15 2.49, 1.18, 0.97